Calculated reaction energies (electronic energies, gas phase; reactants and products apart; closed-shell steps only)

From COC(Cl)SS
  COC=S=S.Cl   reaction energy 20.6 ± 0.4 kcal/mol  (loss of hydrogen chloride)
  COC(S)SCl   reaction energy 7.4 ± 0.4 kcal/mol
  CO.S=S=CCl   reaction energy 27.0 ± 0.4 kcal/mol  (loss of methanol)
  COC=S.SCl   reaction energy 18.2 ± 0.4 kcal/mol
  CCl.O=CSS   reaction energy -1.1 ± 0.4 kcal/mol  (loss of chloromethane)
  COS.S=CCl   reaction energy 38.5 ± 0.4 kcal/mol
  CSS.O=CCl   reaction energy -1.7 ± 0.4 kcal/mol
  COC(=S)Cl.S   reaction energy 9.3 ± 0.4 kcal/mol  (loss of hydrogen sulfide)

From CN[C@@H]1OC[C@H]1C(=O)Cl
  C=CC(=O)Cl.CNC=O   reaction energy -9.9 ± 0.6 kcal/mol  (retro-[2+2] cycloaddition)
  C=O.CN/C=C/C(=O)Cl   reaction energy 3.3 ± 0.6 kcal/mol  (retro-[2+2] cycloaddition)

From CSC(O)(O)C(N)N
  CS.NC(N)C(=O)O   reaction energy 2.1 ± 0.6 kcal/mol  (loss of methanethiol)
  CSC(=O)C(N)N.O   reaction energy 2.1 ± 0.6 kcal/mol  (loss of water)
  CSC(O)(O)C=N.N   reaction energy 14.8 ± 0.6 kcal/mol  (loss of ammonia)

From OC/C=C/NBr.S=C1C=NC1
  OC[C@@H](/C=N\Br)[C@H]1NCC1=S   reaction energy -30.3 ± 0.8 kcal/mol  (addition)
  N=C[C@@H](CO)N1CC(=S)[C@H]1Br   reaction energy -45.5 ± 0.8 kcal/mol
  OCC[C@@H](NBr)[C@H]1N=CC1=S   reaction energy -28.3 ± 0.8 kcal/mol  (addition)
  OC[C@@H]1SC2=CN(C2)[C@H]1NBr   reaction energy 24.7 ± 0.8 kcal/mol  ([4+2] cycloaddition)

From [BH3-]O[P+](O)(O)OCc1ccc(C)cc1
  BO[PH](O)(O)OCc1ccc(C)cc1   reaction energy 15.0 ± 1.0 kcal/mol  ([1,3] hydrogen shift)

From CC1=C(C(C)O)CNN=C1F
  CC1=C(F)N=NC[C@@H]1[C@H](C)O   reaction energy 11.7 ± 0.8 kcal/mol  ([1,5] hydrogen shift)
  CC1=C(F)NNC=C1C(C)O   reaction energy 11.5 ± 0.8 kcal/mol  ([1,5] hydrogen shift)
  C=C(/C(C)=C(/F)N=N)C(C)O   reaction energy 28.2 ± 0.8 kcal/mol  (ring opening)
  CC1=C(F)NNC/C1=C(/C)O   reaction energy 11.3 ± 0.8 kcal/mol  ([1,5] hydrogen shift)
  C.C=C1C(F)=NNC/C1=C\O   reaction energy 20.1 ± 0.8 kcal/mol  (loss of methane)
  CC1=C(F)NNC[C@@]12C[C@H]2O   reaction energy 22.2 ± 0.8 kcal/mol